Easiest reactions found, calculated (electronic energies, gas phase; products apart; closed-shell steps only)

From FC1CCC=CCC1
* C1=CCCC=CC1.F, Ea = 254 ± 2 kJ/mol; ΔE = 70 ± 2 kJ/mol  (loss of hydrogen fluoride)
* C=CCCCC(=C)F, Ea = 314 ± 2 kJ/mol; ΔE = 77 ± 2 kJ/mol
* FCC1CC=CCC1, Ea = 360 ± 2 kJ/mol; ΔE = -5 ± 2 kJ/mol

From O=C1C(=S)OC(=O)N2OCN12
* O=C1N=[N+](C[O-])C(=O)C(=S)O1, Ea = 95 ± 9 kJ/mol; ΔE = 10 ± 9 kJ/mol  (ring opening)
* C=[N+]1C(=O)C(=S)OC(=O)N1[O-], Ea = 140 ± 3 kJ/mol; ΔE = 42 ± 9 kJ/mol  (ring opening)
* O=C1/N=C\O/N=C(\O)OC1=S, Ea = 334 ± 9 kJ/mol; ΔE = -61 ± 3 kJ/mol

From C[C@H]1CC(=O)[C@@](N)(F)C1
* CC1C=C(N)C(=O)C1.F, Ea = 171 ± 3 kJ/mol; ΔE = 32 ± 3 kJ/mol  (loss of hydrogen fluoride)
* CC1CC(=N)C(=O)C1.F, Ea = 188 ± 3 kJ/mol; ΔE = 59 ± 3 kJ/mol  (loss of hydrogen fluoride)
* C[C@H]1C[C@]2(O)N[C@]2(F)C1, Ea = 248 ± 3 kJ/mol; ΔE = 119 ± 3 kJ/mol
* C=CCC(N)(F)C(=C)O, Ea = 301 ± 3 kJ/mol; ΔE = 114 ± 3 kJ/mol
* C[C@H]1C=C(O)[C@@](N)(F)C1, Ea = 337 ± 3 kJ/mol; ΔE = 40 ± 3 kJ/mol  ([1,3] hydrogen shift)
* N[C@]1(F)C[C@@H]2C[C@@]1(O)C2, Ea = 388 ± 3 kJ/mol; ΔE = 80 ± 3 kJ/mol
* C[C@H]1C[C@]2(O)[C@H]1[C@]2(N)F, Ea = 431 ± 9 kJ/mol; ΔE = 184 ± 3 kJ/mol

From C=NC1=C(O)C1
* C/N=C1/CC1=O, Ea = 141 ± 2 kJ/mol; ΔE = -35 ± 2 kJ/mol  ([1,5] hydrogen shift)
* C/N=C1C=C\1O, Ea = 229 ± 2 kJ/mol; ΔE = -20 ± 2 kJ/mol  ([1,5] hydrogen shift)
* C=NC(C)=C=O, Ea = 255 ± 2 kJ/mol; ΔE = -153 ± 2 kJ/mol
* C=N[C]CC=O, Ea = 280 ± 2 kJ/mol; ΔE = -54 ± 2 kJ/mol